Calculated reaction energies (electronic energies, gas phase; reactants and products apart; from a machine-learned potential, ±0.03 eV)

Reactions of CO/C(CF)=C(\Cl)C(C)(O)F

| product | reaction energy (eV) |
|---|---|
| CO/C(CF)=C(\Cl)C(C)=O.F | +0.19 |
| COC(=C\F)/C(Cl)=C(\C)O.F | +0.50 |
| C=C(O)/C(Cl)=C(\CF)OC.F | +0.81 |
| CC(=O)F.CO/C(=C\Cl)CF | +0.09 |
| CO[C@H](CF)[C@]1(Cl)O[C@]1(C)F | +0.47 |
| CO/C(Cl)=C(\CF)C(C)(O)F | -0.17 |

Reactions of BC=C=C(C)C(N)(O)OC

| product | reaction energy (eV) |
|---|---|
| BC=C=C(C)C(N)=O.CO | -0.14 |
| BC=C=C(C)C(=O)OC.N | -0.26 |
| BC=C=C(C)C(=N)O.CO | +0.41 |
| BC=C=CC.COC(N)=O | -0.37 |
| BC=C=C(C)C(=N)OC.O | +0.24 |

Reactions of CC1(N)SCS1.CSC12C=C1C2

| product | reaction energy (eV) |
|---|---|
| CSC1=CC(NC2(C)SCS2)C1 | -2.47 |